Lowest calculated barriers found (gas phase, electronic energies; relative to the pair in contact; products in contact; machine-learned potential, ±0.6 kcal/mol)

C#CCCN=C=O.[Br-]
→ C#CCCBr.N#C[O-]: activation energy 35 kcal/mol, ΔE = 18 kcal/mol  (substitution at carbon)
→ C#CC=C.N=C=O.[Br-]: activation energy 55 kcal/mol, ΔE = 5 kcal/mol  (loss of isocyanic acid)
→ O=C=NCCBr.[C-]#C: activation energy 68 kcal/mol, ΔE = 61 kcal/mol  (substitution at carbon)